Calculated reaction energies (electronic energies, gas phase; reactants and products apart; closed-shell steps only; machine-learned potential)

# C=CC(C)C(=C)ON(C)C
1. C=CC(C)C(C)=O.C=NC; ΔE = -29.0 ± 0.7 kcal/mol
2. C=CC(C)C(=O)CN(C)C; ΔE = -41.6 ± 0.7 kcal/mol
3. C=C1ON(C)CCCC1C; ΔE = -18.8 ± 0.7 kcal/mol

---

# O=CC1=CC(=O)C=CC1([O-])F
1. O=CC1=CC([O-])=CC(F)C1=O; ΔE = 5.2 ± 0.8 kcal/mol
2. O=CC1(F)C=C([O-])C=CC1=O; ΔE = 8.6 ± 0.8 kcal/mol

---

# CC/C(S)=C\Br.C[C@]1(F)C2=C[C@H]21
1. CC/C(=C\Br)S[C@H]1C=C[C@@]1(C)F; ΔE = -70.0 ± 0.8 kcal/mol

---

# C#CC1=C(C)CCN1
1. C#C[C-]1[NH2+]CC=C1C; ΔE = 42.9 ± 0.6 kcal/mol
2. C#C[C@]12C[C@H]1CCN2; ΔE = 15.2 ± 0.6 kcal/mol

---

# CCC(=O)C(N)(O)C=N
1. CCC(=O)C(=O)C=N.N; ΔE = 15.2 ± 0.6 kcal/mol
2. CCC(=O)[C@]1(O)N[C@H]1N; ΔE = 13.9 ± 0.6 kcal/mol
3. CCC(=O)C(=N)C=N.O; ΔE = 13.2 ± 0.6 kcal/mol
4. C/C=C(\O)C(N)(O)C=N; ΔE = 9.2 ± 0.6 kcal/mol

---

# CCC(C)(C(F)F)N(C)O
1. C=NC(C)(CC)C(F)F.O; ΔE = -23.1 ± 0.7 kcal/mol
2. CCC(C)(NCO)C(F)F; ΔE = -34.0 ± 0.7 kcal/mol
3. C[C@H](C(F)F)[C@@H](C)N(C)O; ΔE = -0.6 ± 0.7 kcal/mol

---

# CCC1(S)CP1.CCC1=NC1O
1. CC[C@](P)(S)C[C@@]1(CC)N=C1O; ΔE = -17.0 ± 0.8 kcal/mol

---

# ClC1=C=C2OC2CO1
1. C=COC#CC(=O)Cl; ΔE = -48.6 ± 0.6 kcal/mol

---

# C=C(C#CCN)SNC
1. C=N.CC(=S)C#CCN; ΔE = 9.0 ± 0.6 kcal/mol
2. CNSC(C)=C=C=CN; ΔE = 0.4 ± 0.6 kcal/mol
3. C=C(/C=C1\CN1)SNC; ΔE = 6.1 ± 0.6 kcal/mol

---

# Br/C=C\C1=CC1.NC=C1COC1
1. N=CC1([C@H]2C[C@@H]2/C=C\Br)COC1; ΔE = -52.7 ± 0.8 kcal/mol
2. N[C@H]1[C@@H]2CC2=C[C@@H](Br)C12COC2; ΔE = -47.6 ± 0.8 kcal/mol
3. NC(C1=COC1)C1(/C=C\Br)CC1; ΔE = -42.7 ± 0.8 kcal/mol
4. N=CC1(C(CBr)C2=CC2)COC1; ΔE = -28.8 ± 0.8 kcal/mol

---

# C/N=C(\C#CF)OC
1. C=NC(=C=CF)OC; ΔE = -5.3 ± 0.6 kcal/mol
2. C=N/C(=C/[C]F)OC; ΔE = 44.7 ± 2.1 kcal/mol
3. C=O.CN=C=C=CF; ΔE = 12.6 ± 0.6 kcal/mol
4. CN(C)C(=O)C#CF; ΔE = -17.0 ± 0.6 kcal/mol

---

# CC1N=C(N)[SiH2]CN1
1. CC1NC[SiH2]C(=N)N1; ΔE = 1.5 ± 0.6 kcal/mol
2. CC1N=C(N)[SiH-]C[NH2+]1; ΔE = 34.6 ± 0.6 kcal/mol
3. C/C=N/C[SiH2]C(=N)N; ΔE = 6.7 ± 0.6 kcal/mol
4. C[C@H]1N=C(N)[Si@H](C)N1; ΔE = -34.3 ± 0.6 kcal/mol
5. C=C/N=C(/N)[SiH2]CN; ΔE = 12.2 ± 0.6 kcal/mol
6. CC(/N=C/N)N1C[SiH2]1; ΔE = 20.5 ± 0.6 kcal/mol
7. C/C=N\C(N)[SiH2]C=N; ΔE = 25.9 ± 0.6 kcal/mol